[R]CC(N)C#N: computed barriers against R (gas phase, no zero-point energy; products apart; closed-shell steps only; lowest routes found; ±0.5 kcal/mol)

R = chloromethyl: N#CC(N)CCCl → N=CCCCl.[C-]#[NH+]

barrier, reaction energy (kcal/mol)
amino: 52.8, 40.5
4-chlorophenyl: 53.8, 39.2
hydroxymethyl: 55.9, 36.8
isopropyl: 54.2, 39.4
aminomethyl: 53.8, 38.1
chloro: 61.5, 38.3
chloromethyl: 56.4, 39.1
phenyl: 57.0, 40.1
2-hydroxyethyl: 52.1, 37.2
trimethylsilyl: 44.9, 37.5
cyano: 62.1, 38.4
2-furyl: 52.0, 39.6
trifluoromethyl: 58.8, 37.1
fluoromethyl: 53.3, 39.1
silyl: 50.6, 37.8
methoxycarbonyl: 55.4, 39.0
4-aminophenyl: 56.7, 40.5
ethyl: 52.5, 39.7